Lowest calculated barriers found (gas phase, no zero-point energy; relative to separate molecules; products apart, ions in contact)

CC(=O)/C=C/CCl.[SiH4]

| product | reaction energy (kcal/mol) | barrier (kcal/mol) |
|---|---|---|
| C/C(=C/CCCl)O[SiH3] | -40.3 ± 0.6 | 26.9 ± 0.6 |
| CC(/C=C/CCl)O[SiH3] | -35.6 ± 0.6 | 36.0 ± 0.6 |
| C/C(O)=C/C([SiH3])CCl | -18.6 ± 0.6 | 37.8 ± 0.6 |
| CC(=O)C([SiH3])CCCl | -31.0 ± 0.6 | 45.3 ± 0.6 |
| CC(=O)CC([SiH3])CCl | -30.0 ± 0.6 | 81.3 ± 2.1 |

C=CC(=O)Cc1ccncc1.O=CO

| product | reaction energy (kcal/mol) | barrier (kcal/mol) |
|---|---|---|
| O=COCCC(=O)Cc1ccncc1 | -14.7 ± 1.0 | 29.4 ± 1.0 |
| C/C=C(/Cc1ccncc1)OC(=O)O | -20.1 ± 1.0 | 46.4 ± 1.0 |
| C=CC(=O)CC1=CC=NCC1OC=O | +16.9 ± 1.0 | 56.6 ± 1.0 |

C=CSC(N)O.S=CBr

| product | reaction energy (kcal/mol) | barrier (kcal/mol) |
|---|---|---|
| C=CSC=S.[Br-].[NH2+]=CO | -16.5 ± 0.7 | 13.4 ± 0.6 |

CC[C@@](C)(Br)O[C@@H](C)[C@@H](C)N

| product | reaction energy (kcal/mol) | barrier (kcal/mol) |
|---|---|---|
| Br.C/C=C(\C)O[C@@H](C)[C@@H](C)N | +21.1 ± 0.8 | 29.7 ± 0.8 |
| C=C[C@H](C)O[C@](C)(Br)CC.N | +16.8 ± 0.8 | 75.0 ± 0.8 |
| C=C(Br)CC.C[C@H](O)[C@@H](C)N | +18.9 ± 0.8 | 78.3 ± 0.8 |